Calculated reaction path (electronic energies, gas phase; from a machine-learned potential, ±0.6 kcal/mol)

CC[C@]1(C)[C@@H](N)N1C → C=NC(C)(CC)CN

22
reactant, positions in Å
C 0.1 -2.0 1.4
C 0.8 -1.2 0.3
C -0.1 -0.2 -0.4
C -1.4 -0.7 -1.0
C 0.5 1.0 -1.0
N 0.1 1.6 -2.3
N -0.3 1.2 0.2
C 0.4 1.5 1.4
H -0.7 -2.6 1.0
H -0.3 -1.3 2.1
H 0.8 -2.6 1.9
H 1.7 -0.7 0.6
H 1.1 -1.9 -0.5
H -2.0 -1.1 -0.2
H -1.1 -1.5 -1.7
H -2.0 0.0 -1.5
H 1.6 1.1 -0.8
H 0.4 2.6 -2.3
H -0.9 1.6 -2.3
H 1.4 1.2 1.5
H -0.2 1.2 2.3
H 0.4 2.6 1.5

22
transition state, 52 kcal/mol above the reactant
C -0.6 -1.8 1.4
C 0.3 -1.1 0.3
C -0.3 0.2 -0.1
C -1.6 0.1 -0.9
C 0.8 1.0 -0.9
N 1.1 0.6 -2.2
N -0.5 1.2 0.9
C 0.7 1.4 1.6
H -1.6 -2.1 1.0
H -0.7 -1.2 2.2
H -0.1 -2.8 1.7
H 1.3 -1.0 0.7
H 0.3 -1.8 -0.6
H -2.3 -0.4 -0.3
H -1.4 -0.5 -1.8
H -1.9 1.1 -1.2
H 0.6 2.1 -0.9
H 1.4 1.2 -2.9
H 1.3 -0.4 -2.3
H 1.5 1.4 0.6
H 1.2 0.5 2.0
H 0.8 2.2 2.2

22
product, -9 kcal/mol relative to the reactant
C -0.5 -1.8 1.3
C 0.4 -1.0 0.3
C -0.2 0.4 -0.1
C -1.5 0.3 -0.8
C 0.8 1.0 -1.1
N 1.0 0.3 -2.3
N -0.3 1.4 1.0
C 0.4 1.2 2.1
H -1.5 -2.0 0.8
H -0.7 -1.2 2.2
H -0.1 -2.7 1.5
H 1.4 -0.9 0.7
H 0.4 -1.6 -0.6
H -2.3 -0.1 -0.0
H -1.5 -0.4 -1.6
H -1.8 1.3 -1.1
H 0.4 2.0 -1.3
H 1.3 0.8 -3.0
H 1.7 -0.5 -2.2
H 1.8 1.2 -0.5
H 1.0 0.4 2.3
H 0.3 2.0 2.8

Bond lengths, start to saddle to product (Å; atoms in order): C5-N7 1.46, 2.28, 2.37; C8-H20 1.09, 1.26, 2.95; C5-H20 2.66, 1.68, 1.10


CC(=O)CCC(=O)F → CC1(O)CC=C(F)O1

15
reactant, positions in Å
C -1.0 0.7 -1.0
C -0.6 2.0 -0.4
O -0.1 2.2 0.6
F -0.8 3.1 -1.3
C -0.7 -0.4 -0.1
C 0.8 -0.7 -0.0
C 1.3 -1.4 1.2
O 1.6 -0.3 -0.8
H -0.4 0.6 -2.0
H -2.0 0.8 -1.3
H -1.1 -1.4 -0.5
H -1.1 -0.3 0.9
H 0.7 -2.3 1.4
H 1.2 -0.8 2.1
H 2.3 -1.7 1.1

15
transition state, 50 kcal/mol above the reactant
C -1.1 0.6 -1.1
C -0.7 1.7 -0.4
O 0.0 1.7 0.6
F -1.0 2.9 -0.8
C -0.8 -0.6 -0.2
C 0.6 -0.5 0.1
C 1.3 -1.0 1.3
O 1.3 -0.1 -0.9
H 0.6 0.3 -1.5
H -1.9 0.7 -1.8
H -1.0 -1.5 -0.8
H -1.4 -0.6 0.7
H 0.6 -1.6 1.9
H 1.6 -0.1 1.8
H 2.2 -1.6 1.0

15
product, 24 kcal/mol relative to the reactant
C -1.5 0.5 -1.0
C -0.9 1.5 -0.4
O 0.2 1.3 0.3
F -1.2 2.8 -0.5
C -0.7 -0.7 -0.5
C 0.6 -0.1 0.1
C 1.1 -0.6 1.4
O 1.6 -0.1 -0.8
H 1.3 0.2 -1.7
H -2.3 0.5 -1.6
H -0.4 -1.4 -1.2
H -1.2 -1.3 0.3
H 0.3 -0.5 2.2
H 2.0 -0.1 1.7
H 1.3 -1.7 1.3

Changing bonds at start, saddle and product (Å; atoms numbered as listed): C1-H9 1.09, 1.87, 2.87; O3-C6 3.09, 2.30, 1.46; O8-H9 2.52, 1.03, 0.96


C#CC(N)CC(=C)C → CC1=CC(N)C=CC1

19
reactant, positions in Å
C 1.1 2.8 0.2
C 1.1 1.7 -0.2
C 1.1 0.3 -0.8
N 2.5 -0.2 -0.9
C 0.4 -0.7 0.2
C -1.1 -0.5 0.2
C -1.8 0.3 -0.5
C -1.8 -1.5 1.2
H 1.0 3.8 0.6
H 0.6 0.3 -1.7
H 3.0 -0.2 -0.0
H 3.0 0.4 -1.5
H 0.8 -0.6 1.2
H 0.6 -1.7 -0.2
H -2.9 0.3 -0.4
H -1.4 1.0 -1.2
H -1.5 -2.5 0.9
H -2.9 -1.4 1.2
H -1.4 -1.3 2.2

19
transition state, 75 kcal/mol above the reactant
C 1.4 2.7 0.3
C 1.1 1.5 0.1
C 1.0 0.4 -0.8
N 2.3 -0.3 -1.3
C 0.3 -0.5 0.1
C -1.1 -0.6 0.2
C -1.9 0.1 -0.6
C -1.7 -1.7 1.1
H 1.3 3.4 1.1
H 0.5 0.6 -1.7
H 2.9 -0.4 -0.5
H 2.8 0.4 -1.9
H 0.7 0.8 1.1
H 0.9 -1.3 0.6
H -3.0 0.0 -0.5
H -1.6 0.9 -1.3
H -1.3 -2.6 0.9
H -2.8 -1.7 1.1
H -1.4 -1.4 2.2

19
product, -38 kcal/mol relative to the reactant
C -0.2 1.8 0.1
C 1.0 1.5 -0.4
C 1.4 0.1 -0.7
N 2.6 -0.3 0.1
C 0.3 -0.9 -0.4
C -0.9 -0.6 0.1
C -1.3 0.8 0.4
C -1.9 -1.6 0.4
H -0.4 2.9 0.3
H 1.7 -0.0 -1.7
H 2.5 -0.2 1.1
H 3.4 0.3 -0.2
H 1.7 2.3 -0.6
H 0.6 -1.9 -0.6
H -1.6 0.9 1.4
H -2.2 1.1 -0.2
H -1.5 -2.6 0.2
H -2.8 -1.5 -0.2
H -2.2 -1.6 1.4

Bond lengths, start to saddle to product (Å; atoms in order): C5-H13 1.10, 1.70, 3.47; C1-C7 3.87, 4.34, 1.49; C2-H13 2.68, 1.25, 1.08